Lowest calculated barriers found (gas phase, no zero-point energy; products apart; closed-shell steps only; machine-learned potential)

{"reactant": "C=CCOCCC", "reactions_ev": [{"product": "CCCCCC=O", "barrier": 3.73, "reaction_energy": -0.93, "error": 0.01}, {"product": "C1CCCOCC1", "barrier": 4.29, "reaction_energy": -0.73, "error": 0.01}]}


{"reactant": "C/C=C1/CCCCS1", "reactions_ev": [{"product": "C=CCCC(=S)CC", "barrier": 2.62, "reaction_energy": 0.8, "error": 0.02}, {"product": "CC1SC12CCCC2", "barrier": 2.92, "reaction_energy": 0.07, "error": 0.09}, {"product": "CC=C=CCCCS", "barrier": 3.84, "reaction_energy": 1.47, "error": 0.02}, {"product": "C/C=C/CCCC=S", "barrier": 3.87, "reaction_energy": 0.95, "error": 0.09}]}


{"reactant": "C[C@H]1[C@H](C=O)N1C", "reactions_ev": [{"product": "C=NC(C)/C=C\\O", "barrier": 1.46, "reaction_energy": -0.43, "error": 0.02}, {"product": "C/C=[N+](C)\\C=C\\[O-]", "barrier": 1.62, "reaction_energy": 0.27, "error": 0.02, "type": "ring opening"}, {"product": "C=NC(C)/C=C/O", "barrier": 2.73, "reaction_energy": -0.24, "error": 0.02}, {"product": "C[C]N(C)/C=C\\O", "barrier": 2.81, "reaction_energy": 1.39, "error": 0.02}, {"product": "CC1/C(=C\\O)N1C", "barrier": 3.14, "reaction_energy": 0.8, "error": 0.02, "type": "[1,3] hydrogen shift"}]}


{"reactant": "COC1(CS)CCSC1", "reactions_ev": [{"product": "C1CC2(CS1)CS2.CO", "barrier": 2.35, "reaction_energy": 0.62, "error": 0.03, "type": "loss of methanol"}, {"product": "CO.SCC1=CSCC1", "barrier": 2.97, "reaction_energy": 0.65, "error": 0.03, "type": "loss of methanol"}, {"product": "CO.S/C=C1/CCSC1", "barrier": 2.97, "reaction_energy": 0.73, "error": 0.03, "type": "loss of methanol"}, {"product": "COC1(S)CCSCC1", "barrier": 3.51, "reaction_energy": -0.14, "error": 0.03}, {"product": "C=S.COC1CCSC1", "barrier": 4.61, "reaction_energy": 1.25, "error": 0.03}]}